Calculated reactions, lowest barriers found (electronic energies, gas phase; reactants and products apart; closed-shell steps only; from a machine-learned potential)

reaction, reaction energy, barrier (kJ/mol)
Cc1nc[nH]c1N.O=CC(=O)CO >> C[C@@]1([C@H](O)C(=O)CO)N=CN=C1N  -98 ± 4  86 ± 4
C/C=C1\SCC(O)C1=O >> CCC(=C=O)SCC=O  +84 ± 3  292 ± 3
C/C=C1\SCC(O)C1=O >> C=CC1=C(O)C(O)CS1  +56 ± 3  298 ± 3
C/C=C1\SCC(O)C1=O >> C/C=C1\SC=CC1=O.O  +29 ± 3  312 ± 3
C/C=C1\SCC(O)C1=O >> C/C=C1\SCC(O)=C1O  +29 ± 3  357 ± 3
C/C=C1\SCC(O)C1=O >> C=CC(=S)C(=O)C(C)O  +83 ± 3  409 ± 9
C#CCC1=CC([O-])(F)C=CC1=O >> C#CCC1=C([O-])C=CC(=O)C1F  +9 ± 4  31 ± 4
C#CCC1=CC([O-])(F)C=CC1=O >> C#CCC1=CC(=O)C(F)C=C1[O-]  +5 ± 4  33 ± 4
C#CCC1=CC([O-])(F)C=CC1=O >> C#CCC1=C([O-])C=CC1C(=O)F  -10 ± 4  206 ± 4
C[C@@]1(C#N)C[C@@H]1CCl >> CC(=C=N)C/C=C\Cl  +92 ± 2  235 ± 2
C[C@@]1(C#N)C[C@@H]1CCl >> C=CCC(C)(Cl)C#N  -4 ± 2  290 ± 9
C[C@@]1(C#N)C[C@@H]1CCl >> C=C1CC1(C)C#N.Cl  +125 ± 2  303 ± 3
C[C@@]1(C#N)C[C@@H]1CCl >> C=C(C#N)C(C)CCl  -24 ± 2  313 ± 9
C[C@@]1(C#N)C[C@@H]1CCl >> CC(C)(C#N)/C=C/Cl  -16 ± 2  338 ± 9
O=C=C=NC1=NNC1=O >> N=NC(=C=O)N=C=C=O  +14 ± 3  59 ± 3
O=C=C=NC1=NNC1=O >> N#CN=C=C=O.N=C=O  -114 ± 3  148 ± 3
NCC1CCCS1 >> N/C=C/CCCS  +65 ± 2  301 ± 2
NCC1CCCS1 >> N=CCCCCS  +59 ± 2  320 ± 2
NCC1CCCS1 >> C=CCC(S)CN  +80 ± 2  327 ± 9
NCC1CCCS1 >> C1CCSC1.C=N  +99 ± 2  438 ± 2
CCC(CC)=C(C)CCCl >> C=CC(C)=C(CC)CC.Cl  +62 ± 3  250 ± 3
CCC(CC)=C(C)CCCl >> CCC(CC)=C1CCC1.Cl  +94 ± 3  358 ± 3
CCC1=NOC(CO)(CO)C1 >> CC/C(C/C(=C/O)CO)=N/O  +56 ± 3  298 ± 3
CCC1=NOC(CO)(CO)C1 >> C/C=C1\CC(CO)(CO)ON1  +74 ± 3  319 ± 3
CCC1=NOC(CO)(CO)C1 >> CCC(C/C(=C/O)CO)N=O  +129 ± 3  333 ± 3
CCC1=NOC(CO)(CO)C1 >> CC/C(=C/C(CO)CO)N=O  +141 ± 3  358 ± 3
CCC1=NOC(CO)(CO)C1 >> CCC(C=C(CO)CO)N=O  +157 ± 3  375 ± 3
CCC1=NOC(CO)(CO)C1 >> C=O.CCC1=NOC(CO)C1  +98 ± 3  436 ± 3